Computed reactions, easiest found (gas phase, no zero-point energy; relative to separate molecules)

Reactions of FC1(F)SC1=S.Oc1cnco1
→ O=C1OC=N[C@@H]1S[C@H]1SC1(F)F: barrier 18.9 ± 0.9 kcal/mol; reaction energy -31.7 ± 0.8 kcal/mol  (addition)
→ O[C@@]12C=N[C@@H](O1)SC(F)(F)C2=S: barrier 23.1 ± 0.8 kcal/mol; reaction energy -24.4 ± 0.8 kcal/mol
→ FC(F)(S)C(=S)Oc1cnco1: barrier 24.5 ± 0.8 kcal/mol; reaction energy -21.7 ± 0.8 kcal/mol

---

Reactions of C#C/C(=C\NC)CCl
→ C#CC(=C)C(Cl)NC: barrier 27.6 ± 0.6 kcal/mol; reaction energy 3.3 ± 0.6 kcal/mol  ([1,3] shift of a group)
→ C=C=C(/C=N/C)CCl: barrier 42.3 ± 0.6 kcal/mol; reaction energy -2.0 ± 0.6 kcal/mol  ([1,5] hydrogen shift)
→ ClCC1=C=CCNC1: barrier 83.0 ± 2.1 kcal/mol; reaction energy 13.1 ± 0.6 kcal/mol